Calculated reaction path (electronic energies, gas phase; machine-learned potential, ±0.4 kcal/mol)

C=C=COC1(C)CCCC1 → C=CC=O.CC1=CCCC1

24
reactant, positions in Å
C -3.00 1.22 -2.32
C -2.34 0.45 -1.49
C -1.72 -0.33 -0.64
O -0.99 0.17 0.40
C 0.21 -0.57 0.74
C -0.14 -1.89 1.39
C 1.11 -0.67 -0.49
C 1.58 0.78 -0.72
C 1.54 1.45 0.67
C 0.98 0.39 1.63
H -2.56 1.54 -3.26
H -4.00 1.57 -2.09
H -1.81 -1.41 -0.72
H -0.77 -1.72 2.26
H 0.77 -2.39 1.71
H -0.66 -2.56 0.71
H 0.60 -1.10 -1.35
H 1.95 -1.31 -0.24
H 0.89 1.28 -1.40
H 2.56 0.81 -1.18
H 0.89 2.32 0.65
H 2.52 1.79 0.99
H 0.33 0.81 2.40
H 1.78 -0.16 2.12

24
transition state, 38.4 kcal/mol above the reactant
C -2.05 1.02 -2.27
C -1.81 0.20 -1.27
C -2.18 -0.36 -0.06
O -1.49 -0.12 0.99
C 0.47 -0.70 0.75
C 0.30 -2.04 1.37
C 0.73 -0.49 -0.62
C 1.47 0.83 -0.79
C 1.09 1.58 0.49
C 0.98 0.48 1.54
H -1.39 1.07 -3.13
H -2.90 1.69 -2.26
H -2.85 -1.22 -0.07
H -0.21 -1.98 2.32
H 1.28 -2.49 1.53
H -0.27 -2.70 0.71
H -0.44 -0.29 -1.12
H 1.01 -1.35 -1.22
H 1.19 1.36 -1.69
H 2.55 0.65 -0.83
H 0.11 2.04 0.36
H 1.81 2.36 0.76
H 0.34 0.72 2.38
H 1.97 0.21 1.93

24
product, -14.8 kcal/mol relative to the reactant
C -2.99 0.68 -1.53
C -2.25 0.26 -0.51
C -2.81 0.25 0.85
O -2.21 -0.11 1.84
C 1.15 -0.87 0.33
C 0.64 -2.14 0.90
C 1.57 -0.65 -0.92
C 2.07 0.75 -1.12
C 1.55 1.48 0.13
C 1.30 0.38 1.17
H -2.61 0.70 -2.54
H -4.01 1.01 -1.38
H -3.86 0.61 0.92
H -0.37 -1.99 1.31
H 1.27 -2.47 1.73
H 0.61 -2.93 0.16
H -1.22 -0.08 -0.62
H 1.60 -1.41 -1.70
H 1.72 1.21 -2.05
H 3.17 0.77 -1.17
H 0.60 1.97 -0.11
H 2.23 2.25 0.48
H 0.41 0.56 1.77
H 2.14 0.26 1.86

Bond lengths, start to saddle to product (Å; atoms in order): O4–C5 1.45, 2.06, 3.76; C7–H17 1.09, 1.29, 2.87; C2–H17 3.33, 1.46, 1.08


CC#C/C(C)=C/CO → C=CC(=C)C#CC.O (loss of water)

18
reactant, positions in Å
C 1.39 -3.09 1.68
C 0.83 -1.87 1.10
C 0.35 -0.88 0.61
C -0.18 0.34 0.07
C 0.13 1.59 0.83
C -0.92 0.31 -1.06
C -1.50 1.53 -1.72
O -0.51 2.44 -2.19
H 1.91 -2.87 2.60
H 0.60 -3.81 1.90
H 2.09 -3.56 0.99
H 1.21 1.75 0.87
H -0.32 2.47 0.37
H -0.22 1.50 1.86
H -1.09 -0.65 -1.54
H -2.10 2.10 -1.01
H -2.15 1.22 -2.54
H 0.16 1.93 -2.64

18
transition state, 64.0 kcal/mol above the reactant
C 1.25 -3.13 1.71
C 0.66 -1.91 1.17
C 0.17 -0.90 0.71
C -0.41 0.30 0.20
C -0.08 1.54 0.78
C -1.10 0.23 -1.02
C -1.37 1.47 -1.64
O 0.18 2.39 -1.67
H 1.79 -2.92 2.63
H 0.47 -3.86 1.94
H 1.94 -3.58 1.00
H 0.35 2.10 -0.56
H -0.84 2.32 0.75
H 0.51 1.52 1.69
H -1.11 -0.68 -1.59
H -1.85 2.26 -1.08
H -1.64 1.48 -2.69
H 0.75 1.79 -2.17

18
product, 8.0 kcal/mol relative to the reactant
C 1.61 -2.89 1.36
C 0.77 -1.75 1.01
C 0.07 -0.80 0.73
C -0.76 0.30 0.35
C -0.85 1.40 1.12
C -1.51 0.15 -0.91
C -1.75 1.16 -1.76
O 1.44 2.52 -1.19
H 2.23 -2.66 2.22
H 1.00 -3.76 1.60
H 2.26 -3.15 0.53
H 1.00 2.05 -0.47
H -1.51 2.21 0.85
H -0.28 1.49 2.04
H -1.84 -0.85 -1.15
H -1.37 2.15 -1.58
H -2.31 0.99 -2.67
H 1.47 1.87 -1.89

Changing bonds at start, saddle and product (Å; atoms numbered as listed): C5–H12 1.09, 1.51, 2.53; C7–O8 1.43, 1.80, 3.51; O8–H12 3.58, 1.17, 0.96